Calculated relative energies of isomers, kJ/mol (gas phase, electronic energies; best shapes found; machine-learned potential, ±1.7 kJ/mol)

| isomer | energy |
|---|---|
| CO/N=C(\C)C[SiH2]O | 0 |
| CO/N=C(\C)C(O)[SiH3] | 198 |
| CON1[SiH2][C@@H](O)[C@H]1C | 211 |

---

| isomer | energy |
|---|---|
| C[C@@H]1CCC2=CCC[C@]21C | 0 |
| C=C(C)C1(C)CCCC1=C | 60 |
| C#CCCCC(C)=C(C)C | 178 |
| C#CCCCC(C)C(=C)C | 185 |